Computed reactions, easiest found (electronic energies, gas phase; reactants and products apart; ±0.8 kcal/mol)

Reactions of CP(N)C#CN.N#C/C=N\CO

| product | barrier (kcal/mol) | reaction energy (kcal/mol) | kind |
|---|---|---|---|
| CP(C#CN)NC(C#N)NCO | 43.5 | -17.0 | addition |
| CP(N)C#CNC(=N)/C=N\CO | 54.4 | -14.5 | addition |
| C=NCO.CP(N)C#CNC#N | 93.4 | 13.6 |  |